Isomers, calculated energies in kcal/mol (gas phase, no zero-point energy; best shapes found; from a machine-learned potential, ±0.9 kcal/mol)

| isomer | energy |
|---|---|
| FC(F)(F)C1CN1O[SiH3] | 0.0 |
| O/N=C(/C[SiH3])C(F)(F)F | 2.0 |
| O=NC(C[SiH3])C(F)(F)F | 15.1 |

---

| isomer | energy |
|---|---|
| CC1(O)ON=C(COC(F)(F)F)O1 | 0.0 |
| CC(=O)O/C(COC(F)(F)F)=N/O | 4.1 |
| CC(=O)OC(CN=O)OC(F)(F)F | 16.5 |
| CC(=O)OC(COC(F)(F)F)N=O | 17.5 |
| C=C(O)OC(COC(F)(F)F)N=O | 46.3 |